Calculated relative energies of isomers, kJ/mol (gas phase, electronic energies; best shapes found; machine-learned potential, ±4 kJ/mol)

| isomer | energy |
|---|---|
| OB(O)O[C@H]1C=C[C@@H]1C(F)(F)F | 0 |
| O/C=C(/C=C/B(O)O)C(F)(F)F | 57 |
| O=CC(/C=C/B(O)O)C(F)(F)F | 64 |